[1,4] hydrogen shift: 6 computed examples (gas phase, electronic energies; closed-shell steps only)

(barrier, reaction energy; kcal/mol)
- CP1COC=C1Br → C=P1=C(Br)COC1: 80 ± 2, 49 ± 1
- CC(O)S/C(P)=C/N → CC(O)SC(=P)[CH-][NH3+]: 44 ± 1, 35 ± 1
- NC(=C=S)C(=C=S)CO → NC(=C\[S-])/C(C#[S+])=C/O: 32 ± 2, 3 ± 2
- C=C(F)C(=C)OC → C=[O+][C-](C)C(=C)F: 60 ± 1, 42 ± 1
- NC(=C=S)C(=C=S)CO → NC(=C\[S-])/C(C#[S+])=C\O: 35 ± 2, 6 ± 2
- C#CN(S)N=C → C=C=[N+]([S-])N=C: 42 ± 1, -2 ± 1